Reactions found by calculation (electronic energies, gas phase; relative to separate molecules; from a machine-learned potential, ±0.04 eV)

CC/[CH:3]=C/C1=[CH:4]OO1.ClC[NH:2]C#[CH:1]>>CC[CH:3](/C=C1/OO[CH2:4]1)[CH:1]=C=[N:2]CCl
broken N2-H5; formed C1-C3, H5-C4
energy change -1.44 eV, activation energy 1.66 eV